[R]CC(=O)O with hydrogen bromide (addition): computed barriers against R (gas phase, no zero-point energy; relative to separate molecules; lowest routes found; machine-learned potential)

R = cyano: Br.N#CCC(=O)O → N#CCC(O)(O)Br

barrier, eV
Br.O=CCC(=O)O → O=CCC(O)(O)Br: 0.86 ± 0.02
Br.C[Si](C)(C)CC(=O)O → C[Si](C)(C)CC(O)(O)Br: 0.95 ± 0.03
Br.CC(=O)O → CC(O)(O)Br: 0.86 ± 0.02
Br.COCC(=O)O → COCC(O)(O)Br: 0.87 ± 0.02
Br.CC(C)(C)CC(=O)O → CC(C)(C)CC(O)(O)Br: 0.86 ± 0.03
Br.O=C(O)CS → OC(O)(Br)CS: 0.93 ± 0.02
Br.CN(C)CC(=O)O → CN(C)CC(O)(O)Br: 0.93 ± 0.02
Br.O=C(O)CC(=O)O → O=C(O)CC(O)(O)Br: 0.97 ± 0.02
Br.COCCC(=O)O → COCCC(O)(O)Br: 0.85 ± 0.02
Br.O=C(O)CCCl → OC(O)(Br)CCCl: 0.91 ± 0.02
Br.O=C(O)Cc1ccccc1 → OC(O)(Br)Cc1ccccc1: 0.93 ± 0.03
Br.O=C(O)CC(F)(F)F → OC(O)(Br)CC(F)(F)F: 0.99 ± 0.03
Br.CCC(=O)O → CCC(O)(O)Br: 0.87 ± 0.02
Br.N#CCC(=O)O → N#CCC(O)(O)Br: 1.08 ± 0.02
Br.O=C(O)CC1CC1 → OC(O)(Br)CC1CC1: 0.81 ± 0.02